Computed reactions, easiest found (electronic energies, gas phase; reactants and products apart)

reaction, reaction energy, barrier (eV)
OC1=CC(Cl)O1>>O=C(O)/C=C/Cl  -1.75 ± 0.02  0.69 ± 0.02
OC1=CC(Cl)O1>>Cl.O=C1C=CO1  0.06 ± 0.02  2.21 ± 0.02
OC1=CC(Cl)O1>>OC1(Cl)C=CO1  0.14 ± 0.02  2.22 ± 0.02
OC1=CC(Cl)O1>>O=C=CC(O)Cl  -0.77 ± 0.02  2.51 ± 0.02
CB(N)S.COC1BN1C>>COCN(C)BCB(N)S  -2.14 ± 0.03  1.59 ± 0.03
CN(S)OC(N)=C=O>>C[N+]#[SH]=C([O-])C(N)=O  -1.41 ± 0.02  0.25 ± 0.02
CCC1(N=S)CCO1>>C=C.S/N=C1\CCO1  0.24 ± 0.09  1.51 ± 0.09
CCC1(N=S)CCO1>>CC/C(CC=O)=N/S  -1.42 ± 0.09  1.70 ± 0.09
CCC1(N=S)CCO1>>CCC1(N[S-])CC=[O+]1  1.02 ± 0.09  2.02 ± 0.09
CCC1(N=S)CCO1>>CCC12CCOS1=N2  -0.17 ± 0.09  2.10 ± 0.09
C[C@H](O)C#C[C@@H](O)F>>CC(O)C#CC=O.F  0.40 ± 0.02  1.99 ± 0.02
C[C@H](O)C#C[C@@H](O)F>>CC(O)=C=C=CO.F  0.76 ± 0.03  2.83 ± 0.02
C[C@H](O)C#C[C@@H](O)F>>CC(O)C(O)=C=CF  0.12 ± 0.02  3.01 ± 0.02
C[C@H](O)C#C[C@@H](O)F>>CC(O)=C=C=CF.O  0.96 ± 0.02  3.20 ± 0.02
C[C@H](O)C#C[C@@H](O)F>>C#CC(O)F.CC=O  0.67 ± 0.02  3.32 ± 0.02
C[C@H](O)C#C[C@@H](O)F>>C#CC(C)O.O=CF  0.26 ± 0.02  3.43 ± 0.02
NC=C=CSN.O=[C-]/C(Br)=C1\C2O[S+]12>>NSC#C[C@H](N)[C@](Br)(C=O)[C-]1C2O[S+]12  -1.29 ± 0.04  1.59 ± 0.05